Isomers, calculated energies in kcal/mol (gas phase, electronic energies; best shapes found)

CC(=O)SC1(Cl)CC(=O)CO1  0.0
C=C1OC(=O)CC(Cl)(OC)S1  14.3 ± 0.8
CC(=O)SC1(Cl)CC(O)=CO1  15.1 ± 0.8
C=C1OC(=O)COC(C)(Cl)S1  15.9 ± 0.8
C=C1O[C@]2(O)CO[C@@](Cl)(C2)S1  17.9 ± 0.8
C=C(O)SC1(Cl)CC(=O)CO1  19.5 ± 0.8
CC(=S)OC1(O)C=C(Cl)OC1  20.5 ± 0.8
C=C(O)SC1(Cl)C=C(O)CO1  29.3 ± 0.8
C=C(O)SC1(Cl)CC(O)=CO1  30.4 ± 0.8

---

C/C=C/[C@](C)(F)[C@H](C)CO  0.0
CCC(C)/C(F)=C(/C)CO  0.9 ± 0.7
CCC(C)/C(F)=C(\C)CO  1.5 ± 0.7
CCC/C=C(/F)C(C)CO  2.5 ± 0.7
CC[C@H]1C[C@@]1(F)[C@H](C)CO  10.7 ± 0.7

---

C=C1[SiH2]COC1C  0.0
C/C=C(\C)[SiH2]C=O  1.0 ± 0.5
C/C=C1\COC[SiH2]1  1.7 ± 0.5
C/C=C(/C)[SiH2]C=O  1.8 ± 0.5
C=CC(=C)[SiH2]CO  8.0 ± 0.5
C=C1[SiH-]C[OH+]C1C  58.8 ± 0.5

---

C=C=C(C=N)CN  0.0
C=C1NC=C1CN  9.3 ± 0.5
CC1=NC=C1CN  29.2 ± 0.5

---

CC[C@H]1OCO[C@@H]1N  0.0
CCCOCOC=N  10.6 ± 0.6
CCC(C=N)OCO  11.1 ± 0.6
C/C=C/C(N)OCO  11.8 ± 0.6

---

O[C@]1(S)SCO[C@@H]1F  0.0
O=C(S)C(F)OCS  3.8 ± 0.6
OC(=S)C(F)OCS  5.1 ± 0.6
O/C(S)=C(\F)OCS  23.6 ± 0.6

---

C/C=C/CCC(=O)Br  0.0
C=CC(CC)C(=O)Br  2.0 ± 0.6
C=CCCCC(=O)Br  2.5 ± 0.6
C=C[C@H]1CC[C@@]1(O)Br  20.1 ± 0.6

---

CCC(=C=NC)/C=N/N  0.0
CCC(=C=NC)CN=N  10.4 ± 0.6
CCC1=C([N-]C)[NH+]=NC1  16.3 ± 2.1

---

CCC1=NC[C@H](C)[C@H]1F  0.0
C/C=C1/NC[C@H](C)[C@H]1F  7.0 ± 0.6
C=N/C(CC)=C(/F)CC  23.3 ± 0.6
C=NC(CC)/C(F)=C\C  26.0 ± 0.6
CCC1=[NH+][CH-][C@H](C)[C@H]1F  36.7 ± 0.6
CC[C@H]1N2C[C@H](C)[C@]12F  37.4 ± 0.6

---

CC(N[SiH3])C(=C=O)PF  0.0
CC(C#COPF)N[SiH3]  28.6 ± 0.6
CC(/C=[C-]/[O+]=P/F)N[SiH3]  53.0 ± 2.1